Computed reactions and their energies (gas phase, no zero-point energy; products apart; machine-learned potential, ±0.7 kcal/mol)

Start: CCC1=CC1/C=N/C(C)C

| product | reaction energy (kcal/mol) | kind |
|---|---|---|
| C/C=C1/[C@H]2[C@@H](NC(C)C)[C@@H]12 | 8.8 |  |
| CC=C=C/C=C/NC(C)C | -15.3 |  |
| CCC1=CC/1=C/NC(C)C | 14.6 | [1,3] hydrogen shift |

Start: CN1[C@H](N)[C@]2(C)OCN[C@H]12

| product | reaction energy (kcal/mol) | kind |
|---|---|---|
| CN[C@H](N)[C@@]1(C)C=NCO1 | -9.2 |  |
| C/N=C/NCO/C(C)=C\N | -0.8 |  |
| C/N=C/N.CC1=CNCO1 | 10.1 | retro-[2+2] cycloaddition |
| C/N=C(\N)C1(C)CNCO1 | -18.0 |  |

Start: C=NC(OC)C(=C)C

| product | reaction energy (kcal/mol) | kind |
|---|---|---|
| C=C(C)/C=N/C.C=O | 5.8 | loss of formaldehyde |
| C=NC=C(C)C.C=O | 7.3 | loss of formaldehyde |
| C=C(C)/C=N\C.C=O | 13.4 | loss of formaldehyde |
| C=C1CCNC1OC | -11.7 |  |
| C#CC.C/N=C\OC | 29.4 |  |
| C=C(C)/C=N\COC | 1.6 | [1,3] shift of a group |